Lowest calculated barriers found (gas phase, electronic energies; products apart; ±3 kJ/mol)

reaction, reaction energy, barrier (kJ/mol)
C=C1C(=C)[C@@H](C)N(O)[C@H]1[SiH3] -> C=C1C=NC(C)C1=C.O[SiH3] | -213 | 115
C=C1C(=C)[C@@H](C)N(O)[C@H]1[SiH3] -> C=C(CC)C(=C)C([SiH3])N=O | +70 | 416
C=C1C(=C)[C@@H](C)N(O)[C@H]1[SiH3] -> C=C(C[SiH3])C(=C)C(C)N=O | +63 | 416